Loss of ammonia, calculated (gas phase, no zero-point energy; products apart; closed-shell steps only; ±0.6 kcal/mol)

barrier, reaction energy in kcal/mol
CC[C@](C)(O)[C@H](S)CN>>C=C(S)C(C)(O)CC.N  66.8  15.4
C=C(CC(C)N)C(C)(C)F>>C=C(/C=C/C)C(C)(C)F.N  63.6  13.2
CSC(=O)CN(C)N>>C/N=C/C(=O)SC.N  57.0  -7.4
NOC/C=C/CO>>N.O=C/C=C/CO  66.9  -36.5
CCCCC(N)(N)CN>>CCC/C=C(\N)CN.N  74.1  15.0
CC(N=O)C(C)(N)N>>C=C(N)C(C)N=O.N  70.3  15.3